Loss of formic acid, calculated barrier and reaction energy (gas phase, electronic energies; products apart; closed-shell steps only; machine-learned potential, ±3 kJ/mol)

(barrier, reaction energy; kJ/mol)
- CC(C)CN(C=O)CO → C=NCC(C)C.O=CO: 280, 84
- O=CN(CO)CCCl → C=NCCCl.O=CO: 276, 81
- CN(C=O)CO → C=NC.O=CO: 271, 80
- O=CN(CO)CC(F)F → C=NCC(F)F.O=CO: 279, 74
- C[Si](C)(C)CN(C=O)CO → C=NC[Si](C)(C)C.O=CO: 269, 78
- OCOC1(Cl)N=CCO1 → ClC1=NCCO1.O=CO: 207, -21